Calculated relative energies of isomers, kcal/mol (gas phase, no zero-point energy; best shapes found; ±0.6 kcal/mol)

isomer,energy
CSCCC(C)(N)O,0.0
CSC(C)(N)CCO,4.4
CSCC(C)(N)CO,4.7

isomer,energy
C=C(C#N)C(C)=O,0.0
CC(=O)/C=C/C#N,0.0
CC1(O)C=C1C#N,43.0

isomer,energy
C[C@H]1COC[C@@H]1NO,0.0
COCC(C)/C=N/O,5.6
COCC(C)/C=[NH+]/[O-],16.7
COC/C(C)=C/NO,19.5
COCC(C)CN=O,20.8

isomer,energy
CC(=C=O)/C(C)=N/N,0.0
CC(=C=C=O)N(C)N,17.4
CN1NC1(C)C=C=O,22.9
C=C(C#CO)N(C)N,49.8